Calculated barriers (gas phase, no zero-point energy; closed-shell steps only)

{
  "reactant": "CC1=C(C(=O)Cl)CN1",
  "reactions_kcal_mol": [
    {
      "product": "C=C(C(C)=N)C(=O)Cl",
      "barrier": 28.7,
      "error": 0.6,
      "type": "ring opening"
    },
    {
      "product": "CC(=N)C(=C=O)CCl",
      "barrier": 36.0,
      "error": 0.6
    },
    {
      "product": "C=C1NCC1=C=O.Cl",
      "barrier": 40.4,
      "error": 0.6,
      "type": "loss of hydrogen chloride"
    }
  ]
}

---

{
  "reactant": "CSC(C)C",
  "reactions_kcal_mol": [
    {
      "product": "C=CC.CS",
      "barrier": 68.3,
      "error": 0.4,
      "type": "loss of methanethiol"
    },
    {
      "product": "C=S.CCC",
      "barrier": 74.2,
      "error": 2.0
    }
  ]
}

---

{
  "reactant": "BN(C)C(C)(O)C(=C)C",
  "reactions_kcal_mol": [
    {
      "product": "CN1BC(C)(C)C1(C)O",
      "barrier": 42.8,
      "error": 0.6
    },
    {
      "product": "BNC.C=C(C)C(C)=O",
      "barrier": 61.1,
      "error": 0.6
    },
    {
      "product": "BN(C)C1(C)OC1(C)C",
      "barrier": 64.8,
      "error": 0.6
    },
    {
      "product": "BN(C)/C(C)=C(/C)CO",
      "barrier": 72.6,
      "error": 0.6,
      "type": "[1,3] shift of a group"
    },
    {
      "product": "BN1CC[C@@H](C)[C@@]1(C)O",
      "barrier": 75.2,
      "error": 2.1
    },
    {
      "product": "BN(C)C(=O)C(=C)C.C",
      "barrier": 84.5,
      "error": 0.6,
      "type": "loss of methane"
    },
    {
      "product": "C[C@@H]1CBN(C)[C@@]1(C)O",
      "barrier": 98.8,
      "error": 0.7
    }
  ]
}